Easiest reactions found, calculated (gas phase, no zero-point energy; products apart)

From COC(C)N=C=S
→ C=COC.N#CS: Ea = 36.9 ± 0.5 kcal/mol, ΔE 31.1 ± 0.5 kcal/mol
→ C/C=N/C=S.C=O: Ea = 57.4 ± 0.5 kcal/mol, ΔE 34.4 ± 0.5 kcal/mol  (loss of formaldehyde)
→ CO/C(C)=N/C=S: Ea = 60.9 ± 0.5 kcal/mol, ΔE 4.5 ± 0.5 kcal/mol  ([1,3] hydrogen shift)
→ C=CN=C=S.CO: Ea = 73.0 ± 0.5 kcal/mol, ΔE 21.1 ± 0.5 kcal/mol  (loss of methanol)
→ CC=O.CSC#N: Ea = 75.2 ± 0.5 kcal/mol, ΔE 11.3 ± 0.5 kcal/mol  (loss of acetaldehyde)

From CC1=CC(Cl)=C=NC1
→ CC1C=N[C]C(Cl)=C1: Ea = 43.0 ± 0.6 kcal/mol, ΔE 7.6 ± 0.6 kcal/mol  ([1,6] hydrogen shift)
→ Cc1c[nH+][c-]c(Cl)c1: Ea = 43.9 ± 0.6 kcal/mol, ΔE -34.0 ± 0.6 kcal/mol  ([1,2] hydrogen shift)
→ CC1=CC(Cl)C#[N+][CH-]1: Ea = 62.4 ± 2.1 kcal/mol, ΔE 9.9 ± 0.6 kcal/mol  (hydrogen shift)